Loss of carbon dioxide, calculated barrier (electronic energies, gas phase; closed-shell steps only; ±2 kJ/mol)

barrier in kJ/mol
- C=C(C)CC(=O)OC(=O)O → C=C(C)CC(=O)O.O=C=O: 35
- N=NOC([O-])=C=[S+]N → N=N[C]SN.O=C=O: 139
- CPOC(=O)Cl → CPCl.O=C=O: 152
- O=C(O)C(O)(Cl)/C=C\Cl → O/C(Cl)=C\CCl.O=C=O: 227
- C/C(C(=O)O)=C(\F)COS → C/C=C(\F)COS.O=C=O: 285
- C[C@H]1OCC[C@@]1(C)C(=O)O → C[C@H]1CCO[C@@H]1C.O=C=O: 324
- O=C(O)C1CC=C(P)C1 → O=C=O.PC1=CCCC1: 325
- O=NOCCC(=O)O → CCON=O.O=C=O: 333